[1,3] hydrogen shift: 15 computed examples (gas phase, electronic energies; closed-shell steps only)

reaction energy, barrier in kcal/mol
CCOC(N)(CC)CBr>>CCOC([NH3+])([CH-]Br)CC  +61.2 ± 0.6  69.9 ± 0.6
CC1=NCOCC1(C)C>>C=C1NCOCC1(C)C  +8.0 ± 0.6  67.0 ± 0.6
CCC[C@H]1CC[C@H](N)C(=O)C1>>CCC[C@@H]1C=C(O)[C@@H](N)CC1  +8.6 ± 0.8  79.1 ± 0.8
C=C(S)C1=COCC1>>CC(=S)C1=COCC1  -8.5 ± 0.6  50.4 ± 0.6
C=C(NS)SC(C)(C)OC>>COC(C)(C)S/C(C)=N\S  -5.0 ± 0.7  58.3 ± 0.7
CCC/C(CN)=N\N>>CCC/C(=C\N)NN  +10.2 ± 0.6  63.4 ± 0.6
CPC(C)=C(C)C>>C=C(C)C(C)PC  +0.5 ± 0.5  83.6 ± 0.6
C[C@H]1C[C@@]1(N)CN=O>>C[C@H]1C[C@@]1(N)/C=N/O  -15.0 ± 0.6  60.6 ± 0.6
[BH3-]OC(C)=[OH+]>>BOC(C)O  -16.6 ± 0.4  19.7 ± 0.3
N/C(=C/O)C(N)(P)CS>>N[C@H](C=O)[C@](N)(P)CS  -2.3 ± 0.6  68.1 ± 0.6
CC(=S)C(=S)N(C)CCl>>C=C(S)C(=S)N(C)CCl  +5.0 ± 0.6  60.6 ± 0.7
CC(=O)C(C=O)N=N>>CC(=O)/C(C=O)=N\N  -18.5 ± 0.6  49.4 ± 0.6
CCC(C)S/C=C/C=N>>CCC(C)SC=C=CN  +19.4 ± 0.6  68.9 ± 0.6
CCC(=N)C(=O)CO>>C/C=C(\N)C(=O)CO  -2.6 ± 0.6  78.5 ± 0.6
C/C(=C\N)NC1NCCN1N>>C[C@H](C=N)N[C@H]1NCCN1N  -0.8 ± 0.8  73.7 ± 0.8